Calculated reactions (gas phase, no zero-point energy; ±3 kJ/mol)

C=C(CC)/C(N=[C:1]=C)=N/[CH3:2] → C=C(CC)/C(N=[CH2:2])=N/[CH:1]=C ([1,5] hydrogen shift): broken C2-H3; formed C1-H3; barrier 114 kJ/mol   ΔE -23 kJ/mol